Lowest calculated barriers found (gas phase, no zero-point energy; products apart; from a machine-learned potential, ±0.7 kcal/mol)

Start: C=N[C@](CC)(CO)[C@@H](C)N
- C=O.CC/C(=N\C)C(C)N: Ea = 48.8 kcal/mol, energy change +16.8 kcal/mol
- C=[NH+][C-](CC)CO.CC=N: Ea = 62.6 kcal/mol, energy change +48.0 kcal/mol
- C=NC(CC)CO.CC=N: Ea = 101.1 kcal/mol, energy change +17.4 kcal/mol